Easiest reactions found, calculated (gas phase, no zero-point energy; relative to separate molecules; products apart, ions in contact; closed-shell steps only)

Reactions of C#CN(CC)N1CC1
* C1=NC1.C=C=NCC, ΔE -32 ± 2 kJ/mol, barrier 148 ± 2 kJ/mol
* C=C.C=C=NN1CC1, ΔE 35 ± 3 kJ/mol, barrier 204 ± 3 kJ/mol  (loss of ethylene)
* C=NCC=C=NCC, ΔE -202 ± 2 kJ/mol, barrier 221 ± 3 kJ/mol
* C#CNCC.C1=NC1, ΔE 30 ± 2 kJ/mol, barrier 297 ± 2 kJ/mol
* C=C1C2CN2N1CC, ΔE -85 ± 2 kJ/mol, barrier 362 ± 9 kJ/mol
Reactions of C/C(O)=C(\O)F.NOCCCO
* C[C@@](O)(OCCCON)[C@@H](O)F, ΔE -119 ± 4 kJ/mol, barrier 215 ± 4 kJ/mol  (addition)
Reactions of CNC(O)CN(N)SN
* CNC(O)CN=N.[NH3+][S-], ΔE 131 ± 3 kJ/mol, barrier 152 ± 3 kJ/mol
* CN.NSN(N)CC=O, ΔE 80 ± 3 kJ/mol, barrier 178 ± 3 kJ/mol  (loss of methylamine)
* C/N=C/CN(N)SN.O, ΔE 48 ± 3 kJ/mol, barrier 252 ± 3 kJ/mol  (loss of water)
* CNC(O)/C=N/N.[NH3+][S-], ΔE 116 ± 3 kJ/mol, barrier 307 ± 3 kJ/mol
Reactions of C/C(N)=C/C(Cl)(Br)CF
* CC(=[NH2+])/C=C(/Br)CF.[Cl-], ΔE 44 ± 3 kJ/mol, barrier 77 ± 3 kJ/mol  (dissociation)
* CC(=N)/C=C(\Br)CF.Cl, ΔE 69 ± 3 kJ/mol, barrier 83 ± 3 kJ/mol  (loss of hydrogen chloride)
* CC(N)(Cl)/C=C(/Br)CF, ΔE 20 ± 3 kJ/mol, barrier 113 ± 3 kJ/mol  ([1,3] shift of a group)
* CC(=N)CC(Cl)(Br)CF, ΔE -1 ± 3 kJ/mol, barrier 271 ± 3 kJ/mol  ([1,3] hydrogen shift)
Reactions of O=P(O)(O)CC(F)(F)F
* O=P([O-])([OH2+])CC(F)(F)F, ΔE 131 ± 3 kJ/mol, barrier 194 ± 3 kJ/mol  ([1,3] hydrogen shift)
* OP(O)(O)=CC(F)(F)F, ΔE 147 ± 3 kJ/mol, barrier 248 ± 3 kJ/mol  ([1,3] hydrogen shift)
* C=C(F)F.O=P(O)(O)F, ΔE 36 ± 3 kJ/mol, barrier 284 ± 3 kJ/mol
* CC(F)(F)F.O=P(=O)O, ΔE 149 ± 3 kJ/mol, barrier 290 ± 3 kJ/mol
* F.O=P(O)(O)C=C(F)F, ΔE 128 ± 3 kJ/mol, barrier 298 ± 3 kJ/mol  (loss of hydrogen fluoride)
Reactions of CCC(F)ON(C)C
* C/C=C/ON(C)C.F, ΔE 90 ± 2 kJ/mol, barrier 224 ± 2 kJ/mol  (loss of hydrogen fluoride)
* CCC(=O)F.CNC, ΔE -131 ± 2 kJ/mol, barrier 234 ± 9 kJ/mol  (loss of dimethylamine)
* C=NC.CCC(O)F, ΔE -65 ± 2 kJ/mol, barrier 239 ± 2 kJ/mol
* CNC.C[C@@H]1O[C@@H]1F, ΔE 23 ± 2 kJ/mol, barrier 375 ± 9 kJ/mol  (loss of dimethylamine)